Calculated relative energies of isomers, kcal/mol (gas phase, electronic energies; best shapes found; ±0.6 kcal/mol)

isomer,energy
CCC1CBCC1,0.0
C=C(CC)CBC,12.2
CCC1(C)CBC1,20.5
CCC1(C)CB1C,23.4

---

isomer,energy
N#C/C(F)=C\C=S,0.0
C=C1SC1(F)C#N,13.7
N#CC1(F)CC1=S,25.1

---

isomer,energy
CCc1occ2c1CNC2,0.0
C/C=C/C1=C(C=O)CNC1,4.0
C=NCc1coc(CC)c1,4.9
C=NCc1ccoc1CC,5.0
C=NCC1=C=C(CC)OC1,65.7

---

isomer,energy
C=C1SCCSC1=C,0.0
C1CSC2=C(CC2)S1,1.4
C=CSC(=C)C(C)=S,13.2
C=CSC(=C)C(=C)S,17.7